Computed reactions and their energies (electronic energies, gas phase; relative to separate molecules; products apart, ions in contact; closed-shell steps only)

C[C@@](CO)(CCF)[C@@H]1O[C@H]1S
* C[C@@](CO)(CCF)[C@H](O)C=S, ΔE = -12 ± 1 kcal/mol
* CC(CO)(CCF)COC=S, ΔE = -14 ± 1 kcal/mol

---

CP(C)C1CN1.O=[O+][O-]
* CP1(C)(C2CN2)OOO1, ΔE = -63 ± 1 kcal/mol
* CP(C)C1=[NH+]C1.[O-]OO, ΔE = 14 ± 2 kcal/mol

---

C=C(N=O)C1(CO)CN1
* C/C(N=O)=C1\CN1.C=O, ΔE = 26 ± 1 kcal/mol
* C/C(N=O)=C(\C=N)CO, ΔE = -18 ± 1 kcal/mol
* C=C(N=O)C(C=N)CO, ΔE = -13 ± 1 kcal/mol
* C=C(N=O)/C(CO)=N\C, ΔE = -11 ± 1 kcal/mol
* C=C(N=O)C1([CH-]O)C[NH2+]1, ΔE = 71 ± 1 kcal/mol
* C[C@@]1(N=O)OC[C@@]12CN2, ΔE = 9 ± 1 kcal/mol

---

CC(C)(C)C1(C)C[OH+]1
* C/[O+]=C(\C)C(C)(C)C, ΔE = -21 ± 1 kcal/mol
* C.CC(C)(C)C1=[O+]C1, ΔE = 25 ± 1 kcal/mol

---

CN=C=C(C)OC
* C=[O+][C-](C)/C=N/C, ΔE = 22 ± 2 kcal/mol
* C=[O+][C-](C)/C=N\C, ΔE = 33 ± 1 kcal/mol
* C=N/C=C(\C)OC, ΔE = -16 ± 1 kcal/mol

---

C/C=C1\CCC2(F)CN12
* C/C=C1\CCC(CF)=N1, ΔE = -19 ± 1 kcal/mol
* CCC1=NCC(F)=CC1, ΔE = -19 ± 1 kcal/mol
* C=CC1=NC(C)(F)CC1, ΔE = -26 ± 1 kcal/mol

---

C#N.c1csc(C2CN2)c1
* C1=C[C@@]2([C@H]3CN3)N=C[C@@H]1S2, ΔE = 17 ± 1 kcal/mol
* C1=C[C@@]2([C@H]3CN3)C=N[C@@H]1S2, ΔE = 18 ± 1 kcal/mol
* C1=C[C@@]2([C@@H]3CN3)C=N[C@@H]1S2, ΔE = 18 ± 1 kcal/mol
* N=CC1C=CS/C1=C1\CN1, ΔE = 19 ± 1 kcal/mol
* N#C[C@@]1([C@H]2CN2)C=CCS1, ΔE = -5 ± 1 kcal/mol
* C=NC1C=CS/C1=C1\CN1, ΔE = 27 ± 1 kcal/mol

---

CC(=O)NC1CN1.Cl
* C[C@@](O)(Cl)N[C@@H]1CN1, ΔE = 5 ± 1 kcal/mol
* CCl.O[C]NC1CN1, ΔE = 51 ± 1 kcal/mol

---

C/C(=C\COCN)C(C)C
* C=CC(C)C(C)C.NC=O, ΔE = -10 ± 1 kcal/mol
* C/C(=C\CO)C(C)C.C=N, ΔE = 18 ± 1 kcal/mol
* C=CC(=C)C(C)C.NCO, ΔE = 13 ± 1 kcal/mol

---

CN(C)C.CSC1CN1
* C1=NC1.CN(C)C.CS, ΔE = 32 ± 1 kcal/mol

---

N.OCC1CN1
* NCC(N)CO, ΔE = -27 ± 1 kcal/mol

---

CC#CC1CN1.O=CO
* C/C=C(/OC=O)C1CN1, ΔE = -23 ± 1 kcal/mol
* C/C(=C\C1CN1)OC=O, ΔE = -25 ± 1 kcal/mol
* C=C=C(C(O)O)C1CN1, ΔE = 1 ± 1 kcal/mol
* CC1=C=CCNC(O)O1, ΔE = -5 ± 1 kcal/mol
* CC(=C=C1CN1)C(O)O, ΔE = 9 ± 1 kcal/mol
* CC#CC(N)COC=O, ΔE = -26 ± 1 kcal/mol
* CC(=C=C1CN1)OCO, ΔE = 17 ± 1 kcal/mol